Calculated reactions, lowest barriers found (electronic energies, gas phase; products apart; closed-shell steps only; machine-learned potential)

**CC[C@@H]1C=C[C@H](NC(C)=O)C=C1**
1. CC[C@H]1C=C[C@H]2N=C(C)O[C@H]2C1; barrier 334 ± 4 kJ/mol, reaction energy 3 ± 4 kJ/mol
2. C.CC[C@@H]1C=C[C@H](N=C=O)C=C1; barrier 365 ± 4 kJ/mol, reaction energy 67 ± 4 kJ/mol

---

**CC(=O)[C@@H]1C=C[C@H](CF)C=C1**
1. CC(=O)C1=C[C@@H]2[C@H](C1)[C@@H]2CF; barrier 240 ± 3 kJ/mol, reaction energy 28 ± 3 kJ/mol
2. CC(=O)[C@H]1[C@H]2C=C(CF)C[C@H]21; barrier 266 ± 3 kJ/mol, reaction energy 38 ± 3 kJ/mol
3. C=C=O.FCC1C=CC=CC1; barrier 293 ± 3 kJ/mol, reaction energy 113 ± 3 kJ/mol
4. C=C1O[C@H]2C[C@@H]1C=C[C@H]2CF; barrier 296 ± 9 kJ/mol, reaction energy 15 ± 3 kJ/mol

---

**C1=C[C@@H](C2CC2)C=C[C@@H]1C1CCC1**
1. C1=CC1.C1=CCC(C2CCC2)C=C1; barrier 307 ± 2 kJ/mol, reaction energy 217 ± 2 kJ/mol
2. C/C=C/[C@@H]1C=C[C@@H](C2CCC2)C=C1; barrier 314 ± 9 kJ/mol, reaction energy -31 ± 2 kJ/mol
3. C1CC1.c1ccc(C2CCC2)cc1; barrier 319 ± 2 kJ/mol, reaction energy -46 ± 2 kJ/mol

---

**CC[C@@H]1C=C[C@H](CCl)C=C1**
1. C=C1C=CC(CC)C=C1.Cl; barrier 236 ± 3 kJ/mol, reaction energy 36 ± 3 kJ/mol
2. C=C.ClCC1C=CC=CC1; barrier 251 ± 3 kJ/mol, reaction energy 110 ± 3 kJ/mol
3. CCC1=C[C@@H]2[C@H](C1)[C@@H]2CCl; barrier 258 ± 3 kJ/mol, reaction energy 37 ± 3 kJ/mol
4. CC[C@H]1[C@H]2C=C(CCl)C[C@H]21; barrier 264 ± 3 kJ/mol, reaction energy 40 ± 3 kJ/mol

---

**C#CCC1C=CCC=C1**
1. C=C=CC1C=CC=CC1; barrier 158 ± 2 kJ/mol, reaction energy -3 ± 2 kJ/mol
2. C#CC[C@H]1[C@H]2C=CC[C@H]21; barrier 276 ± 2 kJ/mol, reaction energy 50 ± 2 kJ/mol
3. C#CCC1=C[C@H]2C[C@H]2C1; barrier 282 ± 2 kJ/mol, reaction energy 43 ± 2 kJ/mol
4. C1=CC=CCC=1.C=C=C; barrier 340 ± 2 kJ/mol, reaction energy 277 ± 2 kJ/mol
5. C1#C[C@H]2CC=C[C@@H](C1)C2; barrier 417 ± 2 kJ/mol, reaction energy 72 ± 2 kJ/mol

---

**S[C@@H]1C=C[C@H](c2cccs2)C=C1**
1. C1=C[C@H]2S[C@H]2C[C@H]1c1cccs1; barrier 241 ± 4 kJ/mol, reaction energy 2 ± 4 kJ/mol
2. SC1=CCC(c2cccs2)C=C1; barrier 457 ± 9 kJ/mol, reaction energy -1 ± 4 kJ/mol